Isomers by computed energy, kJ/mol (gas phase, electronic energies; best shapes found; machine-learned potential, ±3 kJ/mol)

isomer,energy
C=N/C(C(F)=S)=C(/C)S,0
C=N/C(C(F)=S)=C(\C)S,4
C/N=C(\C(C)=S)C(F)=S,10
CC1(S)CN=C1C(F)=S,23
C[C@]12CN[C@@]1(C(F)=S)S2,27
CC1(S)C=N/C1=C(/F)S,69
CC(=S)CN=C=C(F)S,98